Addition: 25 computed examples (gas phase, electronic energies; relative to separate molecules; closed-shell steps only; machine-learned potential)

barrier, reaction energy in kJ/mol
- Br.C=CC(=O)CCCO → OCCC/C(O)=C/CBr: 24 ± 3, -56 ± 3
- CC(=O)/C=C\Cl.NO → C/C(O)=C/C(Cl)NO: 69 ± 2, -76 ± 2
- C=CC(=O)CS.CO → COC/C=C(\O)CS: 91 ± 2, -38 ± 2
- C=CC(C)=O.[N-]=[N+]=N → C/C(O)=C/CN=[N+]=[N-]: 100 ± 3, -36 ± 2
- C=CC(=O)CC(=O)OC.O → COC(=O)C/C(O)=C/CO: 104 ± 2, -21 ± 2
- C=CO.CC(=O)/C=C/C(C)C → CC(=O)C(CC=O)CC(C)C: 126 ± 2, -123 ± 2
- C=C/C=C/C(C)=O.Cl → CC(=O)C/C=C\CCl: 133 ± 2, -46 ± 2
- C=CC(=O)CS(C)(=O)=O.N → C=CC(N)(O)CS(C)(=O)=O: 137 ± 3, -35 ± 3
- BO.C=CC(=O)CCl → OBC/C=C(\O)CCl: 148 ± 2, -112 ± 2
- C=CC(=O)COC(C)=O.F → C=CC(O)(F)COC(C)=O: 149 ± 3, -36 ± 3
- C=CO.CC(=O)/C=C/C1CC1 → C=COC(C)(O)/C=C/C1CC1: 151 ± 2, -23 ± 2
- C=CO.CC(=O)/C=C/CO → C=C(/C=C/CO)OC(C)O: 158 ± 2, -48 ± 2
- CC(=O)/C=C/C(=O)O.[SiH4] → C/C(O)=C/C([SiH3])C(=O)O: 159 ± 3, -100 ± 3
- Br.C#CCC(=O)C=C → C#CCC(=O)CCBr: 161 ± 2, -85 ± 2
- CC(=O)/C=C\C(F)(F)F.Nc1ccccc1 → CC(=O)[C@H](CC(F)(F)F)[C@@H]1C=CC=CC1=N: 161 ± 5, -20 ± 5
- C=C/C=C/C(C)=O.Cl → CC(=O)/C=C/C(C)Cl: 163 ± 2, -67 ± 2
- C#N.CC/C=C/C(C)=O → C=NC(/C=C/C)C(C)=O: 179 ± 3, 3 ± 3
- CC(=O)/C=C\F.P → CC(O)(P)/C=C\F: 180 ± 2, -39 ± 2
- C=CC(=C)C.CC(=O)/C=C\CF → C=C(C)CCOC(=C)/C=C\CF: 196 ± 4, -5 ± 4
- C=CC(=O)CS(C)=O.NO → CS(=O)CC(=O)CCON: 201 ± 3, -66 ± 3
- CC(=O)/C=C/c1ccncc1.Cl → CC(=O)/C=C/C1=CC=NC(Cl)C1: 212 ± 4, 45 ± 4
- C=CC(=O)CC=O.CNC → CNCC/C=C(\O)CC=O: 223 ± 3, -87 ± 3
- C#N.CC(=O)/C=C/P(C)C → CC(=C=CP(C)C)OC=N: 223 ± 3, 71 ± 3
- CC(=O)/C=C\CCl.Oc1ccccc1 → CC(=O)[C@H](/C=C\Cl)[C@H]1C=CC=C[C@@H]1O: 264 ± 4, 57 ± 4
- CC(=O)/C=C/NC(C)=O.P → CC(=O)/C=C/NC(C)OP: 272 ± 3, -8 ± 3